Loss of fluoromethane: 4 computed examples (gas phase, electronic energies; products apart; closed-shell steps only; from a machine-learned potential, ±0.5 kcal/mol)

reaction energy in kcal/mol
CC(Cl)CF>>C=CCl.CF  29.9
CC(Cl)C(F)(F)F>>CF.FC(F)=CCl  49.5
C/C=C(/CCC)CCF>>C=CC(=C)CCC.CF  23.7
CCCOCF>>CCC=O.CF  11.8